Lowest calculated barriers found (gas phase, electronic energies; products apart; closed-shell steps only)

reactant: CCC[C@](O)(C=O)[C@H](C)O
product: CC=O.CCC/C(O)=C/O
barrier: 36.1 ± 0.4 kcal/mol
reaction energy: 24.1 ± 0.4 kcal/mol

reactant: CCC[C@](O)(C=O)[C@H](C)O
product: CCC[C@]1(O)[C@@H](O)O[C@H]1C
barrier: 49.8 ± 0.4 kcal/mol
reaction energy: 10.5 ± 0.4 kcal/mol

reactant: CCC[C@](O)(C=O)[C@H](C)O
product: C=CO.CCC/C(O)=C\O
barrier: 61.0 ± 0.4 kcal/mol
reaction energy: 37.9 ± 0.4 kcal/mol

reactant: CCC[C@](O)(C=O)[C@H](C)O
product: C=CC.CC(O)/C(O)=C/O
barrier: 61.6 ± 0.4 kcal/mol
reaction energy: 34.7 ± 0.4 kcal/mol

reactant: CCC[C@](O)(C=O)[C@H](C)O
product: CCCC(=O)C(C)O.[C-]#[O+].[H][H]
barrier: 67.6 ± 0.5 kcal/mol
reaction energy: 24.1 ± 0.4 kcal/mol

reactant: CCC[C@](O)(C=O)[C@H](C)O
product: CC/C=C(\C=O)C(C)O.O
barrier: 72.9 ± 0.4 kcal/mol
reaction energy: 14.7 ± 0.4 kcal/mol

reactant: CCC[C@](O)(C=O)[C@H](C)O
product: C=CC(O)(C=O)CCC.O
barrier: 73.3 ± 0.4 kcal/mol
reaction energy: 17.4 ± 0.4 kcal/mol

reactant: C/C=C(\C=N\N)N(C)C
product: C=C/C(=C\NN)N(C)C
barrier: 36.7 ± 0.6 kcal/mol
reaction energy: 11.4 ± 0.6 kcal/mol

reactant: C/C=C(\C=N\N)N(C)C
product: C/C=C(\C#N)N(C)C.N
barrier: 60.3 ± 0.6 kcal/mol
reaction energy: -21.8 ± 0.6 kcal/mol

reactant: C/C=C(\C=N\N)N(C)C
product: C=[N+](C)[C-](/C=N/N)CC
barrier: 73.9 ± 2.1 kcal/mol
reaction energy: 19.7 ± 0.6 kcal/mol

reactant: C/C=C(/C=S)C(C)O
product: CC=C=CS.CC=O
barrier: 57.1 ± 0.6 kcal/mol
reaction energy: 32.5 ± 0.6 kcal/mol

reactant: C/C=C(/C=S)C(C)O
product: C=C/C(C=S)=C\C.O
barrier: 57.1 ± 0.6 kcal/mol
reaction energy: 15.4 ± 0.6 kcal/mol

reactant: C/C=C(/C=S)C(C)O
product: CC[C@]1(C=S)C[C@@H]1O
barrier: 75.5 ± 2.1 kcal/mol
reaction energy: 10.9 ± 0.6 kcal/mol

reactant: C/C=C(/C=S)C(C)O
product: C/C=C1/CSOC1C
barrier: 77.8 ± 0.6 kcal/mol
reaction energy: 6.1 ± 0.6 kcal/mol

reactant: C/C=C(/C=S)C(C)O
product: CC[C@]1(C=S)O[C@@H]1C
barrier: 78.4 ± 0.7 kcal/mol
reaction energy: 12.8 ± 0.6 kcal/mol

reactant: C/C=C(/C=S)C(C)O
product: C/C=C/C=S.CC=O
barrier: 88.2 ± 0.6 kcal/mol
reaction energy: 13.8 ± 0.6 kcal/mol

reactant: C/C=C(/C=S)C(C)O
product: C.C/C=C(\C=O)C=S
barrier: 93.7 ± 0.6 kcal/mol
reaction energy: 12.4 ± 0.6 kcal/mol